Computed activation energies (gas phase, no zero-point energy; relative to separate molecules; from a machine-learned potential)

CS[C@H]1C[C@@]12CC2=O

| product | barrier (kJ/mol) | kind |
|---|---|---|
| C=C1CC1SC.[C-]#[O+] | 121 ± 2 | retro-[2+1] cycloaddition |
| CSC1C/C1=C\C=O | 344 ± 9 |  |
| CS[C@H]1C[C@@]12C=C2O | 364 ± 2 | [1,3] hydrogen shift |


C#CCC1CO1.CBC

| product | barrier (kJ/mol) | kind |
|---|---|---|
| CB(C)/C=C/CC1CO1 | 27 ± 3 | addition |
| CB/C=C(/C)CC1CO1 | 192 ± 3 |  |


C=CC(=C)C.Nc1ccc(C2CO2)cc1

| product | barrier (kJ/mol) | kind |
|---|---|---|
| C=C[C@H](C)C[C@@H]1C=C([C@H]2CO2)C=CC1=N | 176 ± 5 | addition |